Calculated reactions (gas phase, no zero-point energy; relative to separate molecules; closed-shell steps only)

CB(/C=N/N)C(C)(C)NN

| product | barrier (eV) | kind |
|---|---|---|
| C[B-]1(C#N)[NH2+]NC1(C)C.N | 2.61 ± 0.03 | loss of ammonia |

CCC(F)(/N=C(\C)N)C(C)C

| product | barrier (eV) | kind |
|---|---|---|
| C=C(N)/N=C(\CC)C(C)C.F | 1.94 ± 0.03 | loss of hydrogen fluoride |
| C=C(N)/N=C(/F)CC.CCC | 3.68 ± 0.03 |  |
| C.CCC(F)(N=C=N)C(C)C | 4.33 ± 0.03 | loss of methane |
| C/C=C(F)/N=C(\C)N.CCC | 5.06 ± 0.03 |  |

COC#CC(C)N=O

| product | barrier (eV) | kind |
|---|---|---|
| C=CC#COC.N=O | 2.11 ± 0.03 |  |
| COC#C/C(C)=N/O | 2.69 ± 0.02 | [1,3] hydrogen shift |

CO[C@H](C)[C@@](C)(N)CN

| product | barrier (eV) | kind |
|---|---|---|
| C.COC(C)C(=N)CN | 3.79 ± 0.09 | loss of methane |

CSC(N=S)C1=CCCO1

| product | barrier (eV) | kind |
|---|---|---|
| C=S.S/N=C/C1=CCCO1 | 1.15 ± 0.09 |  |
| CS/[N+]([S-])=C/C1=CCCO1 | 1.44 ± 0.09 | [1,2] shift of a group |
| C=S.S=N/C=C1/CCCO1 | 1.88 ± 0.09 |  |
| CS/C(=N/S)C1=CCCO1 | 2.18 ± 0.09 | [1,3] hydrogen shift |
| CS/C(=N\S)C1=CCCO1 | 2.28 ± 0.09 | [1,3] hydrogen shift |
| C/C=C\C(=O)C(N=S)SC | 2.94 ± 0.09 |  |

[SiH3]C1=CCCC1=S

| product | barrier (eV) | kind |
|---|---|---|
| C=C/C([SiH3])=C1\CS1 | 2.64 ± 0.02 | [1,5] shift of a group |
| [SiH3]C1=CCC=C1S | 2.72 ± 0.02 | [1,3] hydrogen shift |
| C1=C2[SiH2]SC2CC1 | 3.10 ± 0.02 |  |
| [SiH3]C1=C(S)CC=C1 | 3.21 ± 0.02 | [1,5] hydrogen shift |
| [SiH2]=C1[C@H]2CC[C@@]12S | 3.28 ± 0.02 |  |
| C1CC2=C(C1)S[SiH2]2 | 3.53 ± 0.02 |  |
| C/C=C\C([SiH3])=C=S | 3.96 ± 0.02 |  |

CC[C@H]1CC=C(O)[C@H](Cl)C1

| product | barrier (eV) | kind |
|---|---|---|
| CC[C@H]1CCC(=O)[C@H](Cl)C1 | 2.74 ± 0.03 | [1,3] hydrogen shift |
| CCC(CC=C=O)CCCl | 4.22 ± 0.03 |  |

CC(Br)C(=O)Br.NOC(O)C=O

| product | barrier (eV) | kind |
|---|---|---|
| C[C@H](Br)[C@@](O)(Br)NO[C@H](O)C=O | 1.49 ± 0.04 | addition |
| Br.C[C@H](Br)C(=O)O[C@H](C=O)ON | 1.67 ± 0.04 |  |

COC1(C)CC=C(C)O1

| product | barrier (eV) | kind |
|---|---|---|
| CO[C@]1(C)C[C@@H]1C(C)=O | 2.15 ± 0.02 | [1,3] shift of a group |
| CO.Cc1ccc(C)o1 | 2.65 ± 0.02 | loss of methanol |
| COC(C)/C=C\C(C)=O | 2.79 ± 0.02 |  |
| C=C(CCC(C)=O)OC | 2.84 ± 0.02 |  |
| C=C1CC=C(C)O1.CO | 2.93 ± 0.02 | loss of methanol |
| CO/C(C)=C/CC(C)=O | 3.07 ± 0.02 |  |
| CC(=O)CC(C)C(C)=O | 3.20 ± 0.02 |  |
| CO/C(C)=C\CC(C)=O | 3.35 ± 0.02 |  |

NC1=C(CCO)CCS1

| product | barrier (eV) | kind |
|---|---|---|
| C=C1CCSC1N.C=O | 2.27 ± 0.03 | loss of formaldehyde |
| C/C=C(/CCO)C(N)=S | 3.02 ± 0.03 |  |
| N=C=C(CCO)CCS | 3.10 ± 0.03 |  |
| C=CC1=C(N)SCC1.O | 3.12 ± 0.03 | loss of water |
| N=C1SCCC1CCO | 3.36 ± 0.03 |  |

N#CCCC(=[OH+])O[B-](F)(F)F

| product | barrier (eV) | kind |
|---|---|---|
| N#CCCC(O)(F)OB(F)F | 1.41 ± 0.03 | [1,3] shift of a group |
| N=C1CCC(O[B-](F)(F)F)=[O+]1 | 2.19 ± 0.04 |  |
| FB(F)F.N#CCC=C=O.O | 3.91 ± 0.03 |  |

FC(F)C[Br+][Al-]([Cl])([Cl])[Cl]

| product | barrier (eV) | kind |
|---|---|---|
| CC(F)(F)[Br+][Al-]([Cl])([Cl])[Cl] | 2.28 ± 0.03 |  |
| FC(F)C[Cl+][Al-]([Cl])([Cl])[Br] | 2.31 ± 0.03 | [1,3] shift of a group |
| FCC(F)[Br+][Al-]([Cl])([Cl])[Cl] | 2.34 ± 0.03 |  |